[R]CC(=O)NCCl ([1,3] hydrogen shift): calculated barriers for 6 substituents R (gas phase, electronic energies; closed-shell steps only; lowest routes found; machine-learned potential, ±0.6 kcal/mol)

R = ethynyl: C#CCC(=O)NCCl → C#C/C=C(/O)NCCl

barrier, kcal/mol
O=C(O)CC(=O)NCCl → O=C(O)/C=C(/O)NCCl: 57.4
O=C(CP(=O)(O)O)NCCl → O=P(O)(O)/C=C(/O)NCCl: 60.4
C#CCC(=O)NCCl → C#C/C=C(/O)NCCl: 62.6
CC(=O)OCC(=O)NCCl → CC(=O)O/C=C(/O)NCCl: 66.6
O=NOCC(=O)NCCl → O=NO/C=C(/O)NCCl: 68.1
CC(=O)NCCl → C=C(O)NCCl: 68.5